Retro-[4+2] cycloaddition, calculated reaction energy and barrier (electronic energies, gas phase; products apart; closed-shell steps only)

(reaction energy, barrier; kcal/mol)
- CC1SCOC=C1CN → C/C=C(/C=O)CN.C=S: 26.7 ± 0.6, 39.2 ± 0.6
- CC1=CC(C)ON(C)O1 → C/C=C\C(C)=O.CN=O: -0.2 ± 0.6, 23.2 ± 0.6
- O=CC1=C=CCOC1 → C=CC#CC=O.C=O: 7.1 ± 0.3, 32.4 ± 0.4
- C=C1CSC=CO1 → C=C=C.O=CC=S: 44.6 ± 0.6, 64.4 ± 0.7
- CC1SCOC=C1CN → C/C=C(\C=O)CN.C=S: 28.7 ± 0.6, 41.0 ± 0.6
- FC1=C=NCC=N1 → C#N.C=NC#CF: 15.6 ± 2.1, 39.1 ± 2.1
- O=N[C@]12C=C[C@H](C1)[C@H](O)O2 → O=CO.O=NC1=CC=CC1: -10.3 ± 2.1, 28.9 ± 2.1
- CC1C=C(P)C(=O)SC1 → C/C=C/C(P)=C=O.C=S: 52.1 ± 0.6, 58.5 ± 0.7
- O=CC1=C=CCOC1 → C#CC(=C)C=O.C=O: 5.3 ± 0.3, 31.3 ± 0.4
- NC1CPC2=CN21 → C=CN.P=C1C=N1: 6.2 ± 0.5, 30.1 ± 0.5
- C[C@H]1C=C(N=C=S)[C@@H](C)CS1 → C/C=C(/C=C/C)N=C=S.C=S: 43.2 ± 0.8, 50.2 ± 0.8
- C=C1SCOC=C1C → C=C=C(C)C=O.C=S: 42.8 ± 0.6, 53.3 ± 0.6